Loss of propene, calculated reaction energy and barrier (electronic energies, gas phase; products apart; closed-shell steps only; machine-learned potential, ±2 kJ/mol)

(reaction energy, barrier; kJ/mol)
- CC(F)CB1BO1 → C=CC.FB1BO1: -42, 88
- C=CCBC(=C)O → C=C1BO1.C=CC: 77, 140
- C=COC(=N)OC(C)C → C=CC.C=COC(N)=O: -8, 190
- C=CC(=S)CCCC → C=CC.C=CC(=C)S: 116, 213
- CC#CC(C)CCC → C=CC.CC=C=CC: 110, 254
- CC#CC(F)CCC → C=CC.CC=C=CF: 127, 258
- C=COC(=N)OC(C)C → C=CC.C=COC(=N)O: 71, 273
- CCC(O)OC(C)C → C=CC.CCC(O)O: 77, 299